[1,2] hydrogen shift, calculated (gas phase, no zero-point energy; closed-shell steps only; machine-learned potential, ±2 kJ/mol)

barrier in kJ/mol
- C=C(CF)CCP/N=C\C → C=C(CF)CC/P=[NH+]/[CH-]C: 226
- C1=C2NOC2=CS1 → C1=[S+]C=C2O[N-]C12: 256
- CC1N=NCC1=O → CC1N=[NH+]C=C1[O-]: 258
- N=CNC#CO → N=C[NH+]=C=C[O-]: 235
- C=C1C(C)C=CCN1O → C=C1C(C)C=CC[NH+]1[O-]: 200
- N=C1CC=C(C(=O)F)S1 → [NH-]C1=CCC(C(=O)F)=[S+]1: 226